Computed reactions and their energies (gas phase, no zero-point energy; relative to separate molecules; products apart, ions in contact; closed-shell steps only; from a machine-learned potential)

reactant: COP(=O)(OC[c:2]1ccc[s:3]1)[O-:1]
product: COP1(=O)OC/[C:2](=C\C=C/[S-:3])[O:1]1
bonds: broken C2-S3; formed O1-C2
reaction energy: +33.8 ± 0.8 kcal/mol

reactant: COP(=O)(OC[c:2]1[cH:3]cc[s:4]1)[O-:1]
product: COP(=O)(OC[C:2]#[C:3]/C=C\[S-:4])[OH:1]
bonds: broken C2-S4, C3-H5; formed O1-H5
reaction energy: +39.4 ± 0.8 kcal/mol

reactant: COP(=O)([O:2][CH2:1][c:4]1c[cH:5]c[s:6]1)[O-:3]
product: COP([O-])(=[O:2])[O:3][CH:5](C=[C:4]=[CH2:1])C=[S:6]
bonds: broken C1-O2, C4-S6; formed O3-C5
reaction energy: +49.3 ± 0.8 kcal/mol

reactant: OC(=[O:1])[CH:2]1CCC[NH:3][O:4]1
product: OC([OH:1])=[CH:2]CCC[N:3]=[O:4]
bonds: broken C2-O4, N3-H5; formed O1-H5
reaction energy: +35.7 ± 0.6 kcal/mol

reactant: O=[C:1]([OH:2])[CH:3]1CCCNO1
product: C1CNO[CH2:3]C1.O=[C:1]=[O:2]
bonds: broken C1-C3, O2-H4; formed C3-H4
reaction energy: -6.2 ± 0.6 kcal/mol

reactant: O=C(O)C1CC[CH2:1][NH:2][O:3]1
product: O=C(O)[C@H]1CC[C@@H:1]([NH2:2])[O:3]1
bonds: broken C1-H4, N2-O3; formed C1-O3, N2-H4
reaction energy: -37.5 ± 0.6 kcal/mol

reactant: OC(=[O:1])[CH:2]1CCCNO1
product: OC([OH:1])=[C:2]1CCCNO1
bonds: broken C2-H3; formed O1-H3
reaction energy: +27.8 ± 0.6 kcal/mol

reactant: CNC(=C(C)[CH3:1])[C:2](C)([SiH3])[CH2:3]N
product: CN/C(C(C)=[CH2:1])=[C:2](\C)[SiH3].N[CH3:3]
bonds: broken C1-H4, C2-C3; formed C3-H4
reaction energy: +13.4 ± 0.8 kcal/mol

reactant: CN[C:1](C(C)([SiH3])C[NH2:3])=[C:2](C)C
product: CN[C@@H:1]1[C@](C)([SiH3])C[NH:3][C:2]1(C)C
bonds: broken N3-H4; formed C1-H4, C2-N3
reaction energy: -16.2 ± 0.8 kcal/mol

reactant: C=C1[CH2:1][C:2]1(CC)[O:3][NH2:4]
product: C=C([CH2:1][NH2:4])[C:2](CC)=[O:3]
bonds: broken C1-C2, O3-N4; formed C1-N4
reaction energy: -70.3 ± 0.6 kcal/mol

reactant: CC[C:2]1([O:3][NH2:4])CC1=[CH2:1]
product: CC[C:2]1=C([CH2:1][NH2+:4][O-:3])C1
bonds: broken C2-O3; formed C1-N4
reaction energy: +27.8 ± 0.6 kcal/mol

reactant: CC=C=C(C)[C:1](C)([O:2]C)[SiH2:3]C
product: CC=C=C(C)[C@@H:1](C)[Si@@H:3](C)[O:2]C
bonds: broken C1-O2, Si3-H4; formed C1-H4, O2-Si3
reaction energy: -43.8 ± 0.8 kcal/mol

reactant: CC=C=C(C)[C:1]([SiH2]C)([CH3:2])[O:3]C
product: CC=C=C(C)[C:1]([SiH2]C)=[CH2:2].C[OH:3]
bonds: broken C1-O3, C2-H4; formed O3-H4
reaction energy: +8.0 ± 0.8 kcal/mol

reactant: C[C:2](C)([OH+:1]CC1CC1)[CH3:3]
product: C[CH:2](C)[CH2:3][OH+:1]CC1CC1
bonds: broken O1-C2, C3-H4; formed O1-C3, C2-H4
reaction energy: +8.0 ± 0.4 kcal/mol

reactant: C[C:2](C)([OH+:1]CC1CC1)[CH3:3]
product: C[C:2](C)=[O+:1]CC1CC1.[CH4:3]
bonds: broken O1-H4, C2-C3; formed H4-C3
reaction energy: +5.3 ± 0.4 kcal/mol

reactant: CC1O[CH:3]=[CH:4]S1.C[c:1]1cn[cH:2]o1
product: C[C@@H]1O[C@@H:3]2[C@:1]3(C)C=N[C@@H:2](O3)[C@@H:4]2S1
bonds: formed C1-C3, C2-C4
reaction energy: -12.0 ± 0.8 kcal/mol

reactant: CC1OC=[CH:3]S1.C[c:1]1cn[cH:2]o1
product: C[C@@H]1OC=[C:3]([C@H:2]2N=C[C@H:1](C)O2)S1
bonds: broken C3-H4; formed C1-H4, C2-C3
reaction energy: -3.4 ± 0.8 kcal/mol

reactant: CC1O[CH:2]=C[S:3]1.c1ncc([CH3:1])o1
product: CC1O[CH:2]([CH2:1]c2cnco2)[CH-][SH+:3]1
bonds: broken C1-H4; formed C1-C2, H4-S3
reaction energy: +36.2 ± 0.8 kcal/mol

reactant: COC(O/C(=[CH:1]/C)[CH3:2])[CH:3]=[O:4]
product: CO[C@@H]1OC(=[CH2:2])[C@H:1](C)[C@@H:3]1[OH:4]
bonds: broken C2-H5; formed C1-C3, O4-H5
reaction energy: -16.0 ± 0.4 kcal/mol

reactant: C/C=C(\C)[O:1][CH:2](C=O)[O:3][CH3:4]
product: C/C=C(\C)[O:1][CH3:4].O=C[CH:2]=[O:3]
bonds: broken O1-C2, O3-C4; formed O1-C4
reaction energy: +11.9 ± 0.4 kcal/mol

reactant: C/C=C(\C)O[CH:1](C=[O:2])OC
product: C/C=C(\C)O/[C:1](=C/[OH:2])OC
bonds: broken C1-H3; formed O2-H3
reaction energy: +6.0 ± 0.4 kcal/mol